Isomers, calculated energies in kcal/mol (gas phase, electronic energies; best shapes found)

C#C/C(=C\C=S)C(S)CC  0.0
C#CC(=C=CS)C(S)CC  19.5 ± 0.7
CCC1SC=C=C1/C=C/S  20.2 ± 2.1
C=C1C(C=S)=C1C(S)CC  21.9 ± 0.7

---

C=C/C(=C/Cl)C(C)C(=O)CF  0.0
C[C@H](C(=O)CF)C1=CC[C@@H]1Cl  5.3 ± 0.8
C[C@@H](C1=CC[C@@H]1Cl)/C(O)=C\F  17.6 ± 0.8
C[C@H]1C2=C(Cl)C[C@@H]2O[C@H]1CF  20.5 ± 0.8

---

N[C@H]1CC(=O)[C@]2(Cl)N=CN[C@H]12  0.0
N=CNC1(Cl)C=C(N)CC1=O  2.1 ± 0.8
N/C=N\C1(Cl)C=C(N)CC1=O  2.6 ± 0.8
CC(=O)[C@]1(Cl)N=CN[C@@H]1C=N  8.2 ± 0.8
N[C@@H](CC=O)[C@H]1N=CN=C1Cl  15.1 ± 0.8
NCCC(=O)C1(Cl)C=NC=N1  20.3 ± 0.8
NC1/C=N/C=N\C(Cl)=C(/O)C1  50.9 ± 0.8

---

N#CCNC(=C=S)C#N  0.0
N#CC1NC(=C=S)C1=N  19.1 ± 0.6
N#C/C=C(/[NH-])C(=N)C#[S+]  42.3 ± 2.2

---

CC(=O)OCCBr  0.0
CC1(Br)OCCO1  13.4 ± 0.5
BrCC1OCCO1  23.1 ± 0.5
C=C(Br)OCCO  36.2 ± 0.5